Calculated reaction energies (gas phase, electronic energies; products apart, ions in contact; closed-shell steps only; ±3 kJ/mol)

Start: N#C[C@@H](O)[C@H]1CC[C@@H](F)O1
1. O=C[C@H]1CC[C@@H](F)O1.[C-]#[NH+]; ΔE 144 kJ/mol
2. FC1CC=CO1.N=C=CO; ΔE 242 kJ/mol
3. C#N.O/C=C1/CCC(F)O1; ΔE 100 kJ/mol
4. O[C@@H]1[C]N[C@H]2C[C@@H](F)O[C@@H]12; ΔE 153 kJ/mol
5. N#C[C@@H](O)/C=C/C[C@H](O)F; ΔE 57 kJ/mol
6. N=C1[C@@H](O)[C@H]2C[C@@H]1[C@@H](F)O2; ΔE 29 kJ/mol


Start: COCO[S+](C)CN
1. C=O.CO.CSC=[NH2+]; ΔE -25 kJ/mol
2. C=O.C[NH2+]CS(C)=O; ΔE -19 kJ/mol


Start: CC1=C(Cl)CC=C(S)C1(C)C
1. CC1=C(Cl)C[C@@H]2S[C@@H]2C1(C)C; ΔE -12 kJ/mol
2. C=C1C(C)(C)[C@@H](S)[C@H]2C[C@@]12Cl; ΔE 66 kJ/mol


Start: CSC1S/C1=N\S
1. CSC1C(=S)N1S; ΔE 70 kJ/mol
2. CN(S)C(=S)C=S; ΔE -21 kJ/mol


Start: C=C(C)OC#CCCBr
1. C=C=C.O=C=CCCBr; ΔE 5 kJ/mol
2. Br.C=CC#COC(=C)C; ΔE 73 kJ/mol
3. C=C(C)C(=C=O)CCBr; ΔE -171 kJ/mol
4. C=C=C.OC#CCCBr; ΔE 130 kJ/mol


Start: C=CC([O-])(O)COC(C)=O
1. C=CC(=O)COC(=C)[O-].O; ΔE 11 kJ/mol
2. C=CC(=O)[O-].COC(C)=O; ΔE -89 kJ/mol
3. C=C.CC(=O)OCC(=O)[O-]; ΔE -88 kJ/mol


Start: COC(C)(C)CC(C)(O)CO
1. CC(C)=CC(C)(O)CO.CO; ΔE 82 kJ/mol
2. C.COC(C)(C)CC(=O)CO; ΔE 35 kJ/mol
3. C.COC(C)(C)/C=C(/O)CO; ΔE 99 kJ/mol


Start: C=C(N)[C@@](C)(CC)[C@H](C)CN
1. CC[C@](C)(C(C)=N)[C@H](C)CN; ΔE -14 kJ/mol
2. C=C(CC)C(C)CN.C=CN; ΔE 95 kJ/mol